Calculated reactions, lowest barriers found (gas phase, no zero-point energy; reactants and products apart)

Start: C=C=CCC.CCO
1. CC/C=C(/C)OCC; barrier 202 ± 2 kJ/mol, ΔE -130 ± 1 kJ/mol
2. C=C(CCC)OCC; barrier 211 ± 1 kJ/mol, ΔE -144 ± 1 kJ/mol
3. C=CC(CC)OCC; barrier 220 ± 1 kJ/mol, ΔE -118 ± 1 kJ/mol
4. CC/C=C(\CC)CO; barrier 413 ± 2 kJ/mol, ΔE -149 ± 1 kJ/mol


Start: C=C=CC(C)(C)C.C=[O+][O-]
1. C=C1COOC1C(C)(C)C; barrier 6 ± 2 kJ/mol, ΔE -317 ± 2 kJ/mol
2. C=C1OOCC1C(C)(C)C; barrier 15 ± 2 kJ/mol, ΔE -326 ± 2 kJ/mol
3. C=C=CC(C)(C)CCOO; barrier 103 ± 2 kJ/mol, ΔE -212 ± 2 kJ/mol
4. C=O.CC(C)(C)/C=C1\CO1; barrier 112 ± 9 kJ/mol, ΔE -342 ± 2 kJ/mol


Start: C=C=CC(F)F.C=[O+][O-]
1. C=C1OOCC1C(F)F; barrier 3 ± 3 kJ/mol, ΔE -335 ± 3 kJ/mol
2. FC(F)/C=C1/CCOO1; barrier 6 ± 3 kJ/mol, ΔE -334 ± 3 kJ/mol
3. FC(F)C=C1COOC1; barrier 18 ± 3 kJ/mol, ΔE -309 ± 3 kJ/mol
4. C=C1OC1C(F)F.C=O; barrier 38 ± 3 kJ/mol, ΔE -348 ± 3 kJ/mol


Start: C=C=C.C=[O+][O-]
1. C=C1CCOO1; barrier 7 ± 1 kJ/mol, ΔE -333 ± 1 kJ/mol
2. C=C1COOC1; barrier 10 ± 1 kJ/mol, ΔE -311 ± 1 kJ/mol
3. C=C=CCOO; barrier 44 ± 1 kJ/mol, ΔE -217 ± 1 kJ/mol
4. C=C1CO1.C=O; barrier 53 ± 1 kJ/mol, ΔE -347 ± 1 kJ/mol


Start: C=C=CCC.O=CO
1. C=CC(CC)OC=O; barrier 146 ± 1 kJ/mol, ΔE -111 ± 1 kJ/mol
2. C=C(CCC)OC=O; barrier 148 ± 1 kJ/mol, ΔE -109 ± 1 kJ/mol
3. CCC#CCC(O)O; barrier 159 ± 2 kJ/mol, ΔE -19 ± 1 kJ/mol
4. C#CC(CC)C(O)O; barrier 162 ± 2 kJ/mol, ΔE -6 ± 1 kJ/mol
5. CC/C=C\COC=O; barrier 169 ± 1 kJ/mol, ΔE -101 ± 1 kJ/mol
6. CC/C=C/COC=O; barrier 171 ± 1 kJ/mol, ΔE -108 ± 1 kJ/mol
7. CC/C=C(\C)OC=O; barrier 202 ± 1 kJ/mol, ΔE -114 ± 1 kJ/mol


Start: C=C=CCC(C)=O.O=CO
1. C=C=CCC(C)(O)OC=O; barrier 41 ± 2 kJ/mol, ΔE -42 ± 2 kJ/mol
2. C=CC(CC(C)=O)OC=O; barrier 156 ± 2 kJ/mol, ΔE -110 ± 2 kJ/mol